Computed reactions and their energies (electronic energies, gas phase; products in contact; machine-learned potential, ±1.8 kJ/mol)

C=CC(Br)C[O-]

| product | reaction energy (kJ/mol) | kind |
|---|---|---|
| C=CCC=O.[Br-] | -204 | loss of bromide |
| C=C=CCO.[Br-] | -80 | loss of bromide |
| BrC1[CH-]COC1 | 85 | ring closure (ring of 5) |
| C=[C-]C(Br)CO | 78 | [1,4] hydrogen shift |
| [CH2-]/C=C(/Br)CO | 28 | [1,3] hydrogen shift |